[1,3] hydrogen shift, calculated (gas phase, electronic energies; closed-shell steps only; from a machine-learned potential, ±3 kJ/mol)

barrier, reaction energy in kJ/mol
NC1CCC=C=C1S → NC1CCC=CC1=S: 115, -193
C#C/C(O)=C/N/N=C/S → C#C/C(O)=C/NNC=S: 142, -25
CC1(C)C(N)=NCON1C#N → CC1(C)C(=N)NCON1C#N: 202, +25
C=C(Cl)N[C@H]1C[C@@H]1C → C/C(Cl)=N/[C@H]1C[C@@H]1C: 255, -44
C=C(C/C=C(\C)S)OCN → C=C(CCC(C)=S)OCN: 259, -20
CC(=O)[C@H]1[C@@H]2C[C@@]21N → C/C(O)=C1\[C@@H]2C[C@]12N: 324, +94